Computed reactions, easiest found (electronic energies, gas phase; products apart; machine-learned potential, ±0.6 kcal/mol)

# C[C@@H](PS)[C@H](Cl)OO

| product | reaction energy (kcal/mol) | barrier (kcal/mol) |
|---|---|---|
| CC(C=O)[PH](=O)S.Cl | -72 | 23 |